[1,5] hydrogen shift: 23 computed examples (electronic energies, gas phase; closed-shell steps only; from a machine-learned potential)

(barrier, reaction energy; eV)
C=CN(C)CS | C/C=[N+](\C)C[S-] | 1.73 ± 0.02 | 0.83 ± 0.02
N#CC(=O)C(Cl)=C1CC1 | N#C/C(O)=C(\Cl)C1=CC1 | 2.06 ± 0.03 | 0.95 ± 0.03
CC1C(N)=CC=CN1S | CC1C(=[NH2+])CC=CN1[S-] | 1.76 ± 0.03 | 0.88 ± 0.03
Cc1c[nH]c(O)c1 | CC1=CC(O)=NC1 | 2.01 ± 0.02 | -0.02 ± 0.02
CN(/C=C/C(=O)O)CS | C/[N+](=C/CC(=O)O)C[S-] | 1.18 ± 0.03 | 1.09 ± 0.03
NC(=O)C1=C(S)CC1=O | N/C(O)=C1\C(=O)C=C1S | 3.39 ± 0.03 | 1.21 ± 0.03
C=C(C#N)/C(=C\S)C[SiH2]Cl | C/C(C#N)=C(/C=S)C[SiH2]Cl | 2.09 ± 0.09 | -0.34 ± 0.03
C=C[SiH](C(C)=O)/C(C=N)=C/O | C=C[SiH](C(C)=O)/C(C=O)=C/N | 0.11 ± 0.03 | -0.26 ± 0.03
CC(=S)/C(=C\O)CS | C/C(S)=C(/C=O)CS | 0.25 ± 0.02 | 0.11 ± 0.02
CC1N=NC(F)=CN1 | CC1N=CC(F)=NN1 | 1.88 ± 0.03 | -0.41 ± 0.02
N/C=N\C1=C(Cl)C(Cl)=C(N)C1 | N=C1CC(/N=C\N)C(Cl)=C1Cl | 3.67 ± 0.04 | 0.13 ± 0.03
C/C=C1\C=C(Cl)CCC1O | C=CC1=C[C@@H](Cl)CC[C@@H]1O | 3.50 ± 0.03 | 0.23 ± 0.03
C/C=C1/C(=O)CCC1N | C=CC1=C([O-])CCC1[NH3+] | 1.78 ± 0.03 | 1.50 ± 0.03
Cc1c[nH]c(O)c1 | CC1=CC(O)N=C1 | 2.16 ± 0.02 | 0.63 ± 0.02
CN(/C=C/N)CS | C/[N+](=C\CN)C[S-] | 1.73 ± 0.02 | 0.97 ± 0.02
C=CC1=NC1CC(C)C | C/C=C1N=C/1CC(C)C | 3.49 ± 0.03 | 0.29 ± 0.03
CC(F)[SiH2]C1=C(CO)C1=O | CC(F)/[SiH]=C1C(O)=C\1CO | 2.68 ± 0.03 | 1.48 ± 0.03
N/C=N\C1=C(Cl)C(Cl)=C(N)C1 | N=C/N=C1/CC(N)=C(Cl)C1Cl | 1.56 ± 0.03 | 0.12 ± 0.03
C/C(P)=C1/C=CO1 | CC(=P)C1=CCO1 | 2.82 ± 0.03 | -0.26 ± 0.02
C=CN(C)CC#CC | C=C[NH+](C)CC#C[CH2-] | 2.81 ± 0.02 | 2.61 ± 0.02
C=C/C(=C(\C)O)C(O)C1CC1 | C=C(O)/C(=C\C)C(O)C1CC1 | 2.01 ± 0.02 | 0.29 ± 0.02
CN(/C=C/C#N)CS | C/[N+](=C\CC#N)C[S-] | 2.08 ± 0.02 | 1.35 ± 0.02
C=C=CC(=C=N)CN | C=C/C=C(\C#N)CN | 1.55 ± 0.02 | -1.76 ± 0.02